Computed reactions, easiest found (electronic energies, gas phase; ±0.6 kcal/mol)

**C/C=C(N)/C(C)=C/S**
→ CC1=C(N)[C@H](C)[C@H]1S: reaction energy 5.2 kcal/mol   barrier 36.9 kcal/mol  (ring closure (ring of 4))
→ CCC(=N)/C(C)=C/S: reaction energy -2.3 kcal/mol   barrier 79.3 kcal/mol